Partners for O=C=CC1CC1: lowest calculated barriers found (gas phase, no zero-point energy; relative to separate molecules)

| partner | products | barrier (kcal/mol) | reaction energy (kcal/mol) |
|---|---|---|---|
| formaldehyde oxide | C(=C1/OCOO1)/C1CC1 | -3.3 ± 0.4 | -53.3 ± 0.4 |
| dimethylamine | C[NH+](C)/C([O-])=C/C1CC1 | -1.4 ± 0.6 | -4.7 ± 0.6 |
| methylenetrimethylphosphorane | CP(C)(C)(C)OC#CC1CC1 | 9.1 ± 0.8 | -6.2 ± 0.8 |
| hydrogen bromide | O=C(Br)CC1CC1 | 9.1 ± 0.5 | -30.2 ± 0.6 |
| vinyl alcohol | O=CC/C(O)=C/C1CC1 | 11.6 ± 0.4 | -27.8 ± 0.4 |
| formic acid | O=COC(=O)CC1CC1 | 13.2 ± 0.4 | -25.3 ± 0.4 |
| hydroxyborane | OBO/C=C/C1CC1 | 16.8 ± 0.6 | -54.5 ± 0.6 |
| formonitrile oxide | C1=NO/C(=C\C2CC2)O1 | 24.6 ± 0.6 | -37.5 ± 0.6 |
| methyl vinyl ether | CO[C@@H]1C[C@@H](C2CC2)C1=O | 26.8 ± 0.4 | -21.2 ± 0.4 |
| methanethiol | CS/C(O)=C\C1CC1 | 30.7 ± 0.6 | -14.8 ± 0.6 |
| hydrogen sulfide | O=C(S)CC1CC1 | 35.9 ± 0.5 | -30.7 ± 0.5 |
| imidazole | O=C1[C@@H]2N=C[C@@H](N2)[C@@H]1C1CC1 | 40.5 ± 2.1 | -6.9 ± 0.8 |
| trimethylamine | CN(C)CC(C=O)C1CC1 | 43.8 ± 0.7 | -23.9 ± 0.7 |
| N,N-dimethylvinylamine | CC(C(=O)C=C1CC1)N(C)C | 49.3 ± 0.8 | -15.7 ± 0.8 |